Calculated reactions (gas phase, no zero-point energy; relative to separate molecules; ±0.03 eV)

reaction, barrier (eV)
BC(=C)C.FC#CC1NS1>>B/C(=C(/F)C(=C)C)C1NS1  0.18
BC(=C)SN=C.N=CPN>>[BH2-]=C(CNC=[PH]=[NH2+])SN=C  0.26
CN1C=CNC1(F)S>>Cn1cc[nH]c1=S.F  0.38
CN1C=CNC1(F)S>>Cn1ccnc1S.F  0.62
CN1C=CNC1(F)S>>Cn1ccnc1F.S  1.23
CN1C=CNC1(F)S>>C[NH+]1C=CNC1(F)[S-]  1.46
CN1C=CNC1(F)S>>C[N+]1=CCNC1(F)[S-]  1.47
CN1C=CNC1(F)S>>CN1CC=[NH+]C1(F)[S-]  1.68
CNC(C)(C)S.CNCN=O>>CNCN(O)SC(C)(C)NC  1.71
CCO/C(C)=N/COC>>C=C.COCNC(C)=O  2.11
CCO/C(C)=N/COC>>C=NC(C)OCC.C=O  2.35
CCO/C(C)=N/COC>>C=NC(=C)OCC.CO  2.42
CCO/C(C)=N/COC>>C=C.COC/N=C(\C)O  3.15
C=C(F)C1C=NCO1>>C[C@]1(F)[C@@H]2N=CO[C@@H]21  2.33
C=C(F)C1C=NCO1>>C=CF.c1cocn1  2.62
C=C(F)C1C=NCO1>>C=NCC(=O)C(=C)F  2.63
C=C(F)C1C=NCO1>>C=NC(C=O)C(=C)F  2.87
C=C(F)C1C=NCO1>>[C-]#[N+]COCC(=C)F  3.12
C=C(F)C1C=NCO1>>C=C=C1C=NCO1.F  3.44
CC(/C=N/C=O)(CCl)[SiH2]O>>C/C(=C\N=C/O[SiH2]O)CCl  0.92
CC(/C=N/C=O)(CCl)[SiH2]O>>C[C@@]1(CCl)[C@@H](/N=C\O)[Si@H]1O  2.02
CC(/C=N/C=O)(CCl)[SiH2]O>>C[C@@]1([SiH2]O)[C@@H](Cl)[C@@H]1/N=C\O  2.04
CC(/C=N/C=O)(CCl)[SiH2]O>>C/C(=C/N=C=O)CCl.O[SiH3]  2.63
CC(/C=N/C=O)(CCl)[SiH2]O>>CC(C=N)(CCl)[SiH2]O.[C-]#[O+]  3.18
OC/C(F)=C1\OC1O>>O=C/C(O)=C(\F)CO  0.87
OC/C(F)=C1\OC1O>>C=C(F)C(=O)C=O.O  1.24
OC/C(F)=C1\OC1O>>O=CC(=O)C(F)CO  1.29